Easiest reactions found, calculated (gas phase, electronic energies; products apart; machine-learned potential)

reactant: CNNC(Cl)C(C)C
product: CN/N=C/C(C)C.Cl
reaction energy: 12 ± 1 kcal/mol
barrier: 23 ± 1 kcal/mol

reactant: CNNC(Cl)C(C)C
product: C=N.CC(C)C(N)Cl
reaction energy: -4 ± 1 kcal/mol
barrier: 75 ± 2 kcal/mol

* * *

reactant: C=CC(C)(C#CO)CCO
product: C[C@H]1C(=C=O)[C@]1(C)CCO
reaction energy: -20 ± 1 kcal/mol
barrier: 36 ± 1 kcal/mol

reactant: C=CC(C)(C#CO)CCO
product: C=CC(C)=C=CO.C=CO
reaction energy: 7 ± 1 kcal/mol
barrier: 48 ± 1 kcal/mol

reactant: C=CC(C)(C#CO)CCO
product: C=CC(C)(C=C=O)CCO
reaction energy: -29 ± 1 kcal/mol
barrier: 62 ± 1 kcal/mol

reactant: C=CC(C)(C#CO)CCO
product: C=CC1(C)C=C(O)OCC1
reaction energy: -46 ± 1 kcal/mol
barrier: 69 ± 1 kcal/mol

reactant: C=CC(C)(C#CO)CCO
product: C=CC(C)(C#CO)C=C.O
reaction energy: 13 ± 1 kcal/mol
barrier: 73 ± 1 kcal/mol

* * *

reactant: O=C(Cl)C1=CS1
product: O=C=C(Cl)C=S
reaction energy: -22 ± 1 kcal/mol
barrier: 20 ± 1 kcal/mol

reactant: O=C(Cl)C1=CS1
product: O=C1S/C1=C/Cl
reaction energy: -16 ± 1 kcal/mol
barrier: 27 ± 1 kcal/mol

reactant: O=C(Cl)C1=CS1
product: O=C(Cl)C=C=S
reaction energy: -36 ± 1 kcal/mol
barrier: 32 ± 2 kcal/mol

reactant: O=C(Cl)C1=CS1
product: [S-]C1=C[O+]=C1Cl
reaction energy: 41 ± 2 kcal/mol
barrier: 43 ± 1 kcal/mol

* * *

reactant: C=C1NCOCC1=S
product: C1NC2=C(CO1)SC2
reaction energy: 9 ± 1 kcal/mol
barrier: 36 ± 2 kcal/mol

reactant: C=C1NCOCC1=S
product: C=C(S)C(=C)NC=O
reaction energy: -14 ± 1 kcal/mol
barrier: 51 ± 1 kcal/mol

reactant: C=C1NCOCC1=S
product: C=C1NCOC=C1S
reaction energy: -4 ± 1 kcal/mol
barrier: 58 ± 1 kcal/mol

reactant: C=C1NCOCC1=S
product: C=NC(=C)C(=S)CO
reaction energy: 13 ± 1 kcal/mol
barrier: 63 ± 1 kcal/mol

reactant: C=C1NCOCC1=S
product: CC1=NCOCC1=S
reaction energy: -8 ± 1 kcal/mol
barrier: 64 ± 1 kcal/mol

reactant: C=C1NCOCC1=S
product: CC1=[NH+]COC=C1[S-]
reaction energy: 8 ± 1 kcal/mol
barrier: 85 ± 1 kcal/mol